Computed reactions, easiest found (gas phase, electronic energies; relative to separate molecules; products apart, ions in contact)

reaction, barrier, reaction energy (eV)
BrC1CC=CC1.C=C/N=C/O>>C[C@@H](/N=C/O)[C@H]1C=C[C@H](Br)C1,1.56 ± 0.03,-1.12 ± 0.03
BrC1CC=CC1.C=C/N=C/O>>O/C=N/CC[C@@H]1C=C[C@@H](Br)C1,1.57 ± 0.03,-0.99 ± 0.03
BrC1CC=CC1.C=C/N=C/O>>C=C=N[C@@H](O)[C@H]1CC[C@@H](Br)C1,1.80 ± 0.03,-0.37 ± 0.03
BrC1CC=CC1.C=C/N=C/O>>C/C=N/[C@@H](O)C1=CC[C@H](Br)C1,2.94 ± 0.03,-0.74 ± 0.03
CCC(=[OH+])OC(C)=O>>C/C=C(\O)OC(C)=[OH+],1.41 ± 0.01,0.86 ± 0.01
CCC(=[OH+])OC(C)=O>>C=C(O)OC(=[OH+])CC,3.81 ± 0.02,0.98 ± 0.01
CCC(=[OH+])OC(C)=O>>C=C.CC(=O)OC=[OH+],3.84 ± 0.02,1.61 ± 0.01
C=C1C=CCNCN1CO>>C=O.CC1=NCNCC=C1,1.33 ± 0.03,0.58 ± 0.03
C=C1C=CCNCN1CO>>C=C1C=CCNCN1.C=O,1.95 ± 0.03,0.84 ± 0.03
C=C1C=CCNCN1CO>>C=NC/C=C\C(=C)NCO,2.53 ± 0.03,0.38 ± 0.03
C=C1C=CCNCN1CO>>C=C1C2CCNCN1CO2,2.75 ± 0.03,-0.20 ± 0.03
C=C1C=CCNCN1CO>>C=C1CC2CNCN1CO2,3.04 ± 0.03,-0.24 ± 0.03
SCC1(Br)[BH2-][NH2+]1.[O-]c1p[n+]#cn1Cl>>O=C1P=NC([BH-]2[NH2+]C2(Br)CS)N1Cl,-0.07 ± 0.10,-3.29 ± 0.10
CC[C@@H]1C2=C[C@H]1NO2>>CC[C@@H]1C(=O)[C@H]2N[C@@H]12,0.05 ± 0.09,-5.26 ± 0.09
CC(C)=C(N)CC(C)(N)Br>>Br.C=C(N)CC(N)=C(C)C,0.85 ± 0.03,1.08 ± 0.03
C[SiH2][C@@]1(Cl)CCC=C[C@@H]1O>>C[Si@@H](Cl)[C@@H]1CCC=C[C@@H]1O,2.14 ± 0.03,-1.70 ± 0.03
C[SiH2][C@@]1(Cl)CCC=C[C@@H]1O>>C[SiH2]C1=CCC=CC1O.Cl,2.39 ± 0.03,0.66 ± 0.03
C[SiH2][C@@]1(Cl)CCC=C[C@@H]1O>>C/[SiH]=C1/CCC=CC1O.Cl,2.71 ± 0.03,1.65 ± 0.03
C[SiH2][C@@]1(Cl)CCC=C[C@@H]1O>>C[SiH2]C1(Cl)C=C=CCC1.O,3.69 ± 0.03,2.33 ± 0.03
C[SiH2][C@@]1(Cl)CCC=C[C@@H]1O>>C[SiH2]C(Cl)CC/C=C\C=O,3.94 ± 0.03,0.54 ± 0.03
N/N=C(\N)O>>NNC(N)=O,1.38 ± 0.02,-0.53 ± 0.02
N/N=C(\N)O>>N.NN=C=O,2.03 ± 0.02,0.79 ± 0.02
N/N=C(\N)O>>N=C=NN.O,2.98 ± 0.02,1.37 ± 0.02
N/N=C(\N)O>>N=NC(=N)O.[H][H],3.58 ± 0.02,1.92 ± 0.02
C[BH-](C)[OH+]/C=C/[Si](C)(C)C>>C.CBO/C=C/[Si](C)(C)C,1.17 ± 0.03,-1.12 ± 0.03
C[BH-](C)[OH+]/C=C/[Si](C)(C)C>>C=C[Si](C)(C)C.CB(C)O,1.56 ± 0.03,-1.72 ± 0.03
C[BH-](C)[OH+]/C=C/[Si](C)(C)C>>C[BH-](C)/[O+]=C/C[Si](C)(C)C,2.54 ± 0.03,-0.64 ± 0.03
C[BH-](C)[OH+]/C=C/[Si](C)(C)C>>C[BH-](C)[OH+][C@@H]1[C@@H](C)[Si]1(C)C,4.55 ± 0.03,1.03 ± 0.03
CC/N=C(/C)CCl>>C=C(C)/N=C/C.Cl,2.34 ± 0.02,0.52 ± 0.02
CC/N=C(/C)CCl>>C=C(CCl)NCC,2.85 ± 0.02,0.00 ± 0.02
CC/N=C(/C)CCl>>C/C=N\C(C)CCl,3.78 ± 0.02,-0.02 ± 0.02
NO[C@@H](N)[C@@]1(S)CN1>>NCC(=S)C(N)ON,1.51 ± 0.02,-0.43 ± 0.02
NO[C@@H](N)[C@@]1(S)CN1>>CNC(=S)C(N)ON,2.61 ± 0.03,-1.17 ± 0.02
NO[C@@H](N)[C@@]1(S)CN1>>N=CC1(S)CN1.NO,2.70 ± 0.02,0.75 ± 0.02
NO[C@@H](N)[C@@]1(S)CN1>>NOC(N)C1=NC1.S,2.84 ± 0.02,1.29 ± 0.02
C=NCNNC(N)COC>>C=NC.COCC(N)N=N,1.60 ± 0.03,0.64 ± 0.03
C=NCNNC(N)COC>>COCC1NCNCNN1,2.35 ± 0.03,-0.36 ± 0.03
C=NCNNC(N)COC>>C=NCNN.COCC=N,2.74 ± 0.03,0.78 ± 0.03
C=NCNNC(N)COC>>C=N[CH-][NH2+]NC(N)COC,3.42 ± 0.03,1.87 ± 0.03
C=NCNNC(N)COC>>COCC(N)N1CNCN1,3.50 ± 0.03,-0.48 ± 0.03